Computed reactant, transition state and product (gas phase, electronic energies; machine-learned potential, ±1.7 kJ/mol)

CCC1=C(C)C(C)OCO1 → C/C=C(\C)C(=O)CC.C=O (retro-[4+2] cycloaddition)

24
reactant, positions in Å
C 1.141 2.547 -1.321
C 0.667 2.085 0.055
C -0.141 0.829 -0.018
C 0.271 -0.422 0.226
C 1.694 -0.777 0.545
C -0.714 -1.565 0.212
C -0.716 -2.348 1.510
O -2.045 -1.086 0.031
C -2.075 -0.056 -0.899
O -1.429 1.098 -0.418
H 0.294 2.673 -1.994
H 1.816 1.814 -1.761
H 1.667 3.499 -1.254
H 0.030 2.851 0.501
H 1.515 1.945 0.723
H 2.380 0.033 0.310
H 2.004 -1.647 -0.038
H 1.822 -1.036 1.598
H -0.471 -2.247 -0.615
H -0.893 -1.676 2.348
H -1.508 -3.094 1.483
H 0.235 -2.856 1.655
H -3.112 0.210 -1.073
H -1.579 -0.368 -1.827

24
transition state, 153 kJ/mol above the reactant
C 1.271 2.540 -1.530
C 0.665 2.088 -0.202
C -0.025 0.759 -0.360
C 0.395 -0.422 0.270
C 1.417 -0.449 1.374
C -0.386 -1.544 -0.018
C -0.243 -2.836 0.708
O -2.095 -0.892 0.629
C -2.526 -0.145 -0.291
O -1.088 0.765 -1.074
H 0.504 2.582 -2.299
H 2.044 1.846 -1.856
H 1.720 3.527 -1.433
H -0.090 2.807 0.118
H 1.431 2.047 0.569
H 2.228 0.251 1.182
H 1.866 -1.435 1.466
H 0.982 -0.193 2.343
H -0.797 -1.599 -1.019
H -0.198 -2.677 1.783
H -1.078 -3.495 0.485
H 0.679 -3.332 0.398
H -3.029 0.778 -0.006
H -2.803 -0.565 -1.259

24
product, +61 kJ/mol relative to the reactant
C 1.682 2.263 -1.238
C 0.565 2.253 -0.191
C -0.223 0.970 -0.309
C 0.352 -0.276 0.288
C 1.375 -0.141 1.379
C -0.099 -1.438 -0.207
C 0.264 -2.821 0.210
O -3.154 -1.495 0.766
C -3.415 -0.579 0.025
O -1.277 0.959 -0.925
H 1.257 2.214 -2.239
H 2.348 1.410 -1.114
H 2.276 3.171 -1.161
H -0.123 3.078 -0.365
H 0.988 2.356 0.808
H 2.254 0.409 1.039
H 1.710 -1.112 1.730
H 0.967 0.400 2.234
H -0.829 -1.361 -1.004
H 0.991 -2.854 1.016
H -0.637 -3.342 0.541
H 0.660 -3.378 -0.640
H -3.599 0.437 0.399
H -3.486 -0.714 -1.063

Bond lengths, start to saddle to product (Å; atoms in order): C6-O8 1.43, 1.94, 3.21; C9-O10 1.41, 1.87, 2.80